Isomers, calculated energies in kcal/mol (electronic energies, gas phase; best shapes found; from a machine-learned potential)

isomer,energy
C[C@@H]1COCP[C@H]1C,0.0
C[C@@H]1COCP[C@@H]1C,1.1 ± 0.6
C[C@@H]1CP(CO)[C@@H]1C,7.7 ± 0.6
C=C(C)C(C)PCO,11.1 ± 0.6
C=C(C)C(C)[PH](=C)O,11.5 ± 0.6

---

isomer,energy
CBOC(C)c1ccc(OC)cc1,0.0
C[BH2-][O+]1CC1c1ccc(OC)cc1,64.7 ± 0.9
CO[C@H]1C=C[C@@]2(C=C1)C[BH2-][O+]1C[C@@H]12,86.1 ± 0.9

---

isomer,energy
C[C@H]1C[C@@]1(C=O)C=C=O,0.0
O=C1C[C@@H]2O[C@H]3C[C@@]23C1,9.8 ± 0.4
C[C@@H]1O[C@H]2C[C@@]12C=C=O,25.4 ± 0.4

---

isomer,energy
C=C1OC(C)(C)OC1F,0.0
CC1CC/C(=C(\O)F)O1,8.9 ± 0.6
C=C1O[C@@H](C)CO[C@H]1F,11.5 ± 0.6
C=C(C)OC(=C)C(O)F,19.3 ± 0.6
C=C(C)O[C@@]1(C)O[C@@H]1F,27.4 ± 0.6
CC1=[O+][C-](C(O)F)CC1,46.7 ± 0.6